Calculated relative energies of isomers, kcal/mol (electronic energies, gas phase; best shapes found; machine-learned potential, ±0.6 kcal/mol)

PC1CCC=N1 < C=CCNC=P < C=CC/N=C/P < C=CCN1CP1 < CC1CN1C=P < P[C@H]1C[C@@H]2CN21
0.0, 17.6, 22.9, 25.3, 31.4, 40.0

C=C1C(=O)N(O)C(C)CN1C < C=C1C(=O)ONC(C)CN1C < C=C(C(=O)NO)N(C)/C=C\C < C=CCN(C)C(=C)C(=O)NO < C=C1C(=O)N(O)[C-](C)C[NH+]1C < C=C([C]O)N(C)CC(C)N=O
0.0, 15.1, 20.7, 24.3, 69.6, 94.0